Calculated reactions, lowest barriers found (electronic energies, gas phase; products apart)

{"reactant": "C=C=C(Br)C(CO)NCC", "reactions_kj_mol": [{"product": "C#C[C-](Br)C(CO)[NH2+]CC", "reaction_energy": 184, "barrier": 213, "error": 3, "type": "[1,5] hydrogen shift"}, {"product": "C=C1OC[C@H](NCC)[C@H]1Br", "reaction_energy": -93, "barrier": 274, "error": 3}, {"product": "C=C=C(Br)/C=C/O.CCN", "reaction_energy": 75, "barrier": 310, "error": 3}, {"product": "CCN[C@H]1C(Br)=CC[C@@H]1O", "reaction_energy": -117, "barrier": 442, "error": 3}]}

---

{"reactant": "C=CCOC(C)(CC)C(=C)C", "reactions_kj_mol": [{"product": "C=C1CCCCOC1(C)CC", "reaction_energy": -85, "barrier": 198, "error": 2}, {"product": "C=CCOC(=C)C(=C)C.CC", "reaction_energy": 71, "barrier": 469, "error": 2, "type": "loss of ethane"}]}

---

{"reactant": "CCCC/C(O)=C(\\S)Br", "reactions_kj_mol": [{"product": "CCCC[C@]1(O)S[C@H]1Br", "reaction_energy": 8, "barrier": 185, "error": 3}, {"product": "Br.CCCCC(O)=C=S", "reaction_energy": 129, "barrier": 201, "error": 3, "type": "loss of hydrogen bromide"}, {"product": "CCC/C=C(/O)C(=S)Br.[H][H]", "reaction_energy": 150, "barrier": 247, "error": 3, "type": "loss of hydrogen"}, {"product": "Br.CCCCC(S)=C=O", "reaction_energy": 67, "barrier": 263, "error": 3, "type": "loss of hydrogen bromide"}, {"product": "C=C(O)C(=S)Br.CCC", "reaction_energy": 78, "barrier": 312, "error": 3}]}

---

{"reactant": "NC[C@H]1BN=C(F)[C@H]1ON", "reactions_kj_mol": [{"product": "NC/C=C/C(F)=N\\BON", "reaction_energy": -132, "barrier": 138, "error": 3}, {"product": "NC[C@H]1BN[C@@]2(F)NO[C@@H]12", "reaction_energy": -66, "barrier": 180, "error": 3}, {"product": "C=C1BN=C(F)C1ON.N", "reaction_energy": 45, "barrier": 202, "error": 3, "type": "loss of ammonia"}, {"product": "N.NCC1BN=C(F)C1=O", "reaction_energy": -149, "barrier": 229, "error": 3, "type": "loss of ammonia"}]}

---

{"reactant": "CCOC(=O)C1CN1", "reactions_kj_mol": [{"product": "C=[NH+]/C=C(\\[O-])OCC", "reaction_energy": 40, "barrier": 189, "error": 2, "type": "ring opening"}, {"product": "C=C.O=C(O)C1CN1", "reaction_energy": 78, "barrier": 224, "error": 2, "type": "loss of ethylene"}, {"product": "CCO[C@]1(O)[C@H]2CN21", "reaction_energy": 180, "barrier": 278, "error": 2}, {"product": "C=N/C=C(\\O)OCC", "reaction_energy": 50, "barrier": 278, "error": 2}, {"product": "CCO/C(O)=C/C=N", "reaction_energy": 18, "barrier": 294, "error": 9}, {"product": "CCO/C(O)=C1/CN1", "reaction_energy": 179, "barrier": 341, "error": 2, "type": "[1,3] hydrogen shift"}, {"product": "CCO[C@@]1(O)[C@H]2N[C@H]21", "reaction_energy": 222, "barrier": 341, "error": 2}]}

---

{"reactant": "CC(=O)N1CCCC(S)=C1C", "reactions_kj_mol": [{"product": "CC(=O)N1CCC[C@H]2S[C@]21C", "reaction_energy": -5, "barrier": 188, "error": 3}, {"product": "C=C.C=C(S)/C(C)=N/C(C)=O", "reaction_energy": 174, "barrier": 273, "error": 3, "type": "retro-[4+2] cycloaddition"}, {"product": "C=CC/C(S)=C(C)\\N=C(\\C)O", "reaction_energy": 103, "barrier": 306, "error": 3}, {"product": "C=C=O.CC1=NCCCC1S", "reaction_energy": 147, "barrier": 336, "error": 3, "type": "loss of ketene"}, {"product": "CC(=O)N1CCC=C=C1C.S", "reaction_energy": 246, "barrier": 397, "error": 3, "type": "loss of hydrogen sulfide"}]}